C=CCCC(=O)OC(C)=O with 5 partners: lowest computed barriers found (gas phase, electronic energies; relative to the pair in contact; products in contact; ±0.04 eV)

- nitronium → C=CCCC#[O+].CC(=O)O[N+](=O)[O-] (barrier 0.79 eV, reaction energy 0.50 eV)
- cyanide → C#N.C=CC/C=C(\[O-])OC(C)=O (barrier 0.49 eV, reaction energy -0.02 eV)
- acetaldehyde enolate → C=CCCC([O-])(OC=C)OC(C)=O (barrier 0.09 eV, reaction energy -0.02 eV)
- methanethiolate → C=CCCC(=O)OC(=C)[O-].CS (barrier 0.63 eV, reaction energy 0.47 eV)
- chloride → C=CCCC(=O)[O-].CC(=O)Cl (barrier 0.97 eV, reaction energy 0.79 eV)